Calculated reactions (electronic energies, gas phase; relative to separate molecules; closed-shell steps only; from a machine-learned potential)

{"reactant": "C=CC/C=C\\CCl.C=CO", "reactions_kcal_mol": [{"product": "C=CCCC(CCl)CC=O", "barrier": 28.6, "error": 0.7, "type": "addition"}, {"product": "C=CCC(CC=O)CCCl", "barrier": 28.9, "error": 0.7, "type": "addition"}, {"product": "CC(CC=O)C/C=C\\CCl", "barrier": 29.1, "error": 0.7, "type": "addition"}, {"product": "O=CCCCC/C=C\\CCl", "barrier": 29.6, "error": 0.7, "type": "addition"}, {"product": "CC(O)C/C=C/C=C\\CCl", "barrier": 33.9, "error": 0.7, "type": "addition"}, {"product": "C=C/C=C/C(CCl)CCO", "barrier": 40.7, "error": 0.7, "type": "addition"}, {"product": "C=CC[C@@H](/C=C\\Cl)[C@@H](C)O", "barrier": 47.3, "error": 0.7, "type": "addition"}]}

---

{"reactant": "C[C@@H](O)[C@]1(F)CO1", "reactions_kcal_mol": [{"product": "CC(O)C(=O)CF", "barrier": 59.1, "error": 0.5}, {"product": "C[C@H]1[OH+]C[C@@]1([O-])F", "barrier": 66.5, "error": 0.5, "type": "[1,4] shift of a group"}, {"product": "C[C@@H](O)[C@H](F)C=O", "barrier": 68.8, "error": 2.1}, {"product": "C/C(O)=C1\\CO1.F", "barrier": 71.1, "error": 0.5, "type": "loss of hydrogen fluoride"}, {"product": "C/C(O)=C(\\F)CO", "barrier": 73.5, "error": 0.5}, {"product": "C=CC1(F)CO1.O", "barrier": 76.4, "error": 0.5, "type": "loss of water"}, {"product": "CC=O.FC1CO1", "barrier": 97.6, "error": 0.5, "type": "loss of acetaldehyde"}]}

---

{"reactant": "ClC/C=C/c1cccs1.[SiH4]", "reactions_kcal_mol": [{"product": "[SiH3]C1C=CS/C1=C/CCCl", "barrier": 36.6, "error": 0.7, "type": "addition"}, {"product": "[SiH3]C(/C=C1\\CC=CS1)CCl", "barrier": 40.2, "error": 0.7, "type": "addition"}, {"product": "[SiH3]C1(/C=C/CCl)C=CCS1", "barrier": 44.8, "error": 0.7, "type": "addition"}, {"product": "[SiH3][C@@H]1C=C[C@@H](/C=C/CCl)S1", "barrier": 46.1, "error": 0.7, "type": "addition"}, {"product": "[SiH3]C(CCCl)c1cccs1", "barrier": 57.2, "error": 0.7, "type": "addition"}]}

---

{"reactant": "C/C=C/C(=C=O)NN", "reactions_kcal_mol": [{"product": "C/C=C/C(=N)C(N)=O", "barrier": 33.8, "error": 0.6, "type": "[1,3] shift of a group"}, {"product": "C/C=C/C(=C\\[O-])[NH+]=N", "barrier": 34.2, "error": 0.6, "type": "[1,4] hydrogen shift"}, {"product": "C/C=C/C(C=O)=N\\N", "barrier": 48.5, "error": 0.6, "type": "[1,3] hydrogen shift"}, {"product": "C/C=C/C1=C(O)NN1", "barrier": 67.3, "error": 0.6}, {"product": "C=CC1C(O)=C1NN", "barrier": 67.6, "error": 0.6}, {"product": "CC/C=C1/NNC1=O", "barrier": 75.5, "error": 0.6}]}

---

{"reactant": "BC.CC(C)(C)/C=C/CCl", "reactions_kcal_mol": [{"product": "CBC(CCCl)C(C)(C)C", "barrier": -1.3, "error": 0.7, "type": "addition"}]}

---

{"reactant": "CO/C=C/CCl.NO", "reactions_kcal_mol": [{"product": "COC(CCCl)ON", "barrier": 46.1, "error": 0.6, "type": "addition"}, {"product": "COC(CCCl)NO", "barrier": 52.4, "error": 0.6, "type": "addition"}, {"product": "COCC(CCl)ON", "barrier": 57.6, "error": 0.6, "type": "addition"}]}

---

{"reactant": "C#C/C=C\\CCl.O=[O+][O-]", "reactions_kcal_mol": [{"product": "C#C[C@@H]1OOO[C@@H]1CCl", "barrier": 6.1, "error": 0.6, "type": "[3+2] cycloaddition"}, {"product": "ClC/C=C\\C1=COOO1", "barrier": 8.8, "error": 0.6, "type": "[3+2] cycloaddition"}]}

---

{"reactant": "C#C/C=C/CCl.P", "reactions_kcal_mol": [{"product": "C=C=CC(P)CCl", "barrier": 37.7, "error": 2.1, "type": "addition"}, {"product": "C#CCC(P)CCl", "barrier": 48.5, "error": 0.5, "type": "addition"}]}

---

{"reactant": "CCC(CCCN)NC", "reactions_kcal_mol": [{"product": "CC/C=C/CCN.CN", "barrier": 70.5, "error": 0.6, "type": "loss of methylamine"}, {"product": "CC/C=N/C.CCCN", "barrier": 103.0, "error": 0.6}, {"product": "C/N=C/CCCN.CC", "barrier": 103.0, "error": 0.6, "type": "loss of ethane"}, {"product": "CC.CN/C=C/CCN", "barrier": 105.9, "error": 0.6, "type": "loss of ethane"}]}

---

{"reactant": "CO.Cl/C=C\\CCl", "reactions_kcal_mol": [{"product": "COC(CCl)CCl", "barrier": 53.7, "error": 0.5, "type": "addition"}]}

---

{"reactant": "CC1=CC(CO)N1", "reactions_kcal_mol": [{"product": "CC(=N)/C=C/CO", "barrier": 31.0, "error": 0.5, "type": "ring opening"}, {"product": "CC(=N)/C=C\\CO", "barrier": 33.8, "error": 0.5, "type": "ring opening"}, {"product": "C[C@@]12C[C@@H](CO1)N2", "barrier": 43.7, "error": 0.5}, {"product": "C=O.CC1C=CN1", "barrier": 53.1, "error": 0.5, "type": "loss of formaldehyde"}, {"product": "C=C1C=C(C)N1.O", "barrier": 76.3, "error": 0.5, "type": "loss of water"}]}

---

{"reactant": "CC(C)(C)/C=C/CCl.c1ccoc1", "reactions_kcal_mol": [{"product": "CC(C)(C)[C@@H]1[C@@H](CCl)[C@@H]2C=C[C@H]1O2", "barrier": 25.3, "error": 0.9, "type": "[4+2] cycloaddition"}, {"product": "CC(C)(C)[C@@H]1[C@@H](CCl)[C@H]2C=C[C@@H]1O2", "barrier": 26.4, "error": 0.9, "type": "[4+2] cycloaddition"}, {"product": "CC(C)(/C=C/CCl)CC1C=CCO1", "barrier": 71.6, "error": 0.9, "type": "addition"}]}